Computed reactions, easiest found (electronic energies, gas phase; relative to separate molecules; products apart, ions in contact; closed-shell steps only; machine-learned potential)

**C[C@H]1C(=C=O)O[C@@H]1O**

| product | barrier (kcal/mol) | reaction energy (kcal/mol) |
|---|---|---|
| CC(C=O)C(O)=C=O | 40 ± 1 | -16 ± 1 |
| C/C=C1/OC(O)C1=O | 53 ± 2 | -18 ± 1 |
| CC=C=C=O.O=CO | 60 ± 1 | -8 ± 1 |
| C=CC(O)OC#CO | 67 ± 1 | 32 ± 1 |
| CC1=COC1=C=O.O | 77 ± 1 | 25 ± 1 |


**CC1=NC(F)C(=O)CO1**

| product | barrier (kcal/mol) | reaction energy (kcal/mol) |
|---|---|---|
| C=C=O.CC(=O)/N=C/F | 63 ± 1 | 19 ± 1 |
| CC1=NC(F)C(O)=CO1 | 68 ± 1 | 2 ± 1 |
| C=C1NC(F)C(=O)CO1 | 69 ± 1 | 14 ± 1 |
| C=C1OC[C@]2(O)[C@H](F)N12 | 81 ± 1 | 34 ± 1 |
| CC1=NC(F)=C(O)CO1 | 82 ± 1 | 4 ± 1 |
| C/C=N/C(F)C(=O)C=O | 88 ± 1 | 15 ± 1 |


**C[C@]([SiH3])(Cl)O[C@@H](N)O**

| product | barrier (kcal/mol) | reaction energy (kcal/mol) |
|---|---|---|
| C[C@@H](O[C@@H](N)O)[SiH2]Cl | 27 ± 1 | -33 ± 1 |
| C=C([SiH3])OC(N)O.Cl | 36 ± 1 | 19 ± 1 |
| C[C@]1(Cl)O[C@@H](N)O[SiH2]1.[H][H] | 43 ± 1 | -7 ± 1 |
| CC([SiH3])(Cl)OC=N.O | 58 ± 1 | 12 ± 1 |


**CP(C)CC=N.Oc1ccoc1**

| product | barrier (kcal/mol) | reaction energy (kcal/mol) |
|---|---|---|
| CP(C)CC(N)Oc1ccoc1 | 32 ± 1 | -16 ± 1 |
| CP(C)/C=C/NC1COC=C1O | 42 ± 1 | -2 ± 1 |
| CP(CC=N)CC1C=C(O)CO1 | 57 ± 1 | -8 ± 1 |
| CP(C)C/C=N\[C@H]1OC=C[C@@H]1O | 60 ± 1 | -7 ± 1 |


**CSC1([N+](=O)[O-])C=C([O-])NC1=O**

| product | barrier (kcal/mol) | reaction energy (kcal/mol) |
|---|---|---|
| CSC1=CC(=O)NC1=O.O=N[O-] | 3 ± 1 | -11 ± 1 |
| CSC1([O-])NC(=O)C=C1[N+](=O)[O-] | 16 ± 1 | 15 ± 1 |
| CSC1=CC(=O)NC(=O)ON1[O-] | 55 ± 1 | 11 ± 1 |


**C=CC(=C)C1CCP/C1=C/S**

| product | barrier (kcal/mol) | reaction energy (kcal/mol) |
|---|---|---|
| C=C1CC[C@]2(C=S)PCC[C@H]12 | 40 ± 1 | -14 ± 1 |


**CC(CS)C(=N)CO**

| product | barrier (kcal/mol) | reaction energy (kcal/mol) |
|---|---|---|
| C[C@H]1CS[C@]1(N)CO | 33 ± 1 | -2 ± 1 |
| C=S.CCC(=N)CO | 82 ± 1 | 27 ± 1 |
| CC(CS)/C(N)=C\O | 88 ± 1 | 4 ± 1 |
| C=O.CCCS.[C-]#[NH+] | 94 ± 1 | 49 ± 1 |


**C=C(Cl)N1COC(=S)C1**

| product | barrier (kcal/mol) | reaction energy (kcal/mol) |
|---|---|---|
| C=C1OCN=C(Cl)CS1 | 44 ± 1 | 2 ± 1 |
| C=C(Cl)N(C=O)CC=S | 74 ± 1 | -1 ± 1 |
| C=CN1COC(=S)C1Cl | 78 ± 2 | -2 ± 1 |
| C=C(Cl)N(C=C=S)CO | 87 ± 1 | 25 ± 1 |


**C=C/C=C/C([O-])(O)OC**

| product | barrier (kcal/mol) | reaction energy (kcal/mol) |
|---|---|---|
| [CH2-]/C=C\C(O)C(=O)OC | 18 ± 1 | 10 ± 1 |


**C[C@]1(Cl)O[C@@H]2C[C@H]1O2**

| product | barrier (kcal/mol) | reaction energy (kcal/mol) |
|---|---|---|
| C=COC(C)(Cl)C=O | 41 ± 1 | -6 ± 1 |
| C=C1O[C@@H]2C[C@H]1O2.Cl | 46 ± 1 | 21 ± 1 |
| C[C@@](O)(Cl)[C@H]1C=CO1 | 52 ± 1 | 3 ± 1 |
| C=CC(C)(Cl)OC=O | 52 ± 2 | -22 ± 1 |
| C[C@]12C[C@H](O[C@H]1Cl)O2 | 58 ± 1 | -3 ± 1 |
| C=C(Cl)[C@H]1C[C@@H](O)O1 | 68 ± 1 | -3 ± 1 |


**C[C@@H]1[C@H]2C[SiH2]C(F)=C2O[C@H]1C**

| product | barrier (kcal/mol) | reaction energy (kcal/mol) |
|---|---|---|
| C=C[C@H](C)[C@H]1C[SiH2][C@H](F)C1=O | 56 ± 1 | 10 ± 1 |


**C=C=[N+](NC)[B-]1(C)CCC1=O**

| product | barrier (kcal/mol) | reaction energy (kcal/mol) |
|---|---|---|
| C=N.CC#[N+][B-]1(C)CCC1=O | 40 ± 1 | -20 ± 1 |